Computed reactions, easiest found (gas phase, electronic energies; relative to the pair in contact; products in contact; machine-learned potential)

Reactions of C=C(C)c1ccc[nH]1.C=[N+]([O-])[O-]
→ C/C(CCN([O-])[O-])=C1\C=CC=[NH+]1: activation energy 123 ± 4 kJ/mol, ΔE 94 ± 9 kJ/mol
→ C/C(CCN([O-])[O-])=C1/C=CC=[NH+]1: activation energy 130 ± 4 kJ/mol, ΔE 103 ± 4 kJ/mol
→ C=C(C)c1cc[c-][nH]1.C[N+](=O)[O-]: activation energy 173 ± 4 kJ/mol, ΔE 171 ± 4 kJ/mol